Partners for N=CCN: lowest calculated barriers found (gas phase, no zero-point energy; relative to separate molecules; ±0.02 eV)

| partner | products | barrier (eV) | reaction energy (eV) |
|---|---|---|---|
| phosphaethene | CPNCC=N | 1.16 | -1.39 |
| ozone | NCC1NOOO1 | 0.39 | -1.24 |
| hydrazine | NCC(N)NN | 1.72 | -0.84 |
| formic acid | NCC(N)OC=O | 0.53 | -0.68 |
| furan | NC[C@H]1N[C@H]2C=C[C@@H]1O2 | 1.13 | -0.01 |
| N,N-dimethylvinylamine | CC(/N=C/CN)N(C)C | 2.11 | -0.80 |